Loss of ketene: 9 computed examples (gas phase, no zero-point energy; products apart; closed-shell steps only; machine-learned potential)

barrier, reaction energy in kJ/mol
- C#COC(=C)SC → C#CSC.C=C=O: 167 ± 2, -16 ± 2
- C=C(O)SC(C)C[SiH3] → C=C=O.CC(S)C[SiH3]: 196 ± 2, 59 ± 2
- COC(Br)(N=O)C(C)=O → C=C=O.CO/C(Br)=N\O: 198 ± 3, 56 ± 3
- C=C=C(CCl)C(=C)O → C=C=O.CC#CCCl: 213 ± 2, 76 ± 2
- C=C(C)C(NC)C(C)=O → C=C=O.CNC=C(C)C: 286 ± 9, 109 ± 3
- CC(=C=CN)CC=O → C=C=O.CC#CCN: 287 ± 2, 98 ± 2
- CC(=O)OCON=O → C=C=O.O=NOCO: 311 ± 2, 156 ± 2
- CC(=O)C(C)COCCF → C=C=O.CCCOCCF: 370 ± 3, 121 ± 3
- CC(=O)C1(CBr)CC(N=N)=N1 → C=C=O.N=NC1=NC(CBr)C1: 402 ± 3, 120 ± 3